Computed barriers for different R in [R]C(O)=CC(=O)CC1CO1 ([1,5] hydrogen shift) (gas phase, no zero-point energy; lowest routes found)

R = methoxymethyl: COC/C(O)=C/C(=O)CC1CO1 → COCC(=O)/C=C(\O)CC1CO1

barrier, kcal/mol
CS/C(O)=C/C(=O)CC1CO1 → CSC(=O)/C=C(\O)CC1CO1: 1.4 ± 0.8
CC(C)(C)/C(O)=C/C(=O)CC1CO1 → CC(C)(C)C(=O)/C=C(\O)CC1CO1: 3.7 ± 0.5
COC/C(O)=C/C(=O)CC1CO1 → COCC(=O)/C=C(\O)CC1CO1: 4.0 ± 0.5
C=C(C)/C(O)=C/C(=O)CC1CO1 → C=C(C)C(=O)/C=C(\O)CC1CO1: 4.3 ± 0.5
O=C(/C=C\O)CC1CO1 → O=C/C=C(\O)CC1CO1: 4.3 ± 0.4
CC#C/C(O)=C/C(=O)CC1CO1 → CC#CC(=O)/C=C(\O)CC1CO1: 4.5 ± 0.5